Isomers by computed energy, kJ/mol (gas phase, no zero-point energy; best shapes found; machine-learned potential, ±2 kJ/mol)

isomer,energy
CC(=O)C(C)(S)CBr,0
C=C(Br)C(C)(S)CO,86
C[C@]1(S)CO[C@]1(C)Br,87
C[C@@]1(Br)CO[C@@]1(C)S,93